Calculated reaction energies (gas phase, electronic energies; machine-learned potential, ±2 kcal/mol)

{"reactant": "N[C@@]1(OC=O)N[C@H]1N=S", "reactions_kcal_mol": [{"product": "N/C(=[NH+]/C=N\\[S-])OC=O", "reaction_energy": -8.6, "type": "ring opening"}, {"product": "N=C(N/C=[NH+]/[S-])OC=O", "reaction_energy": -32.8}]}